Isomers by computed energy, eV (electronic energies, gas phase; best shapes found; from a machine-learned potential, ±0.03 eV)

isomer,energy
O=CNC/C(C=S)=C/O,0.00
O/C=C(\C=S)C/N=C/O,0.53
O=CC(C=S)C/N=C/O,0.78

---

isomer,energy
CC1CNCP1O,0.00
CNCC(C)P=O,0.73
CCCNCP=O,0.77
C=CCNCPO,1.22

---

isomer,energy
NCCOS(=O)(=O)c1ccccc1,0.00
O=S1(=O)OCCN[C@@H]2C=CC=C[C@H]21,1.07
O=S1(O)=C2C=CC=CC2NCCO1,2.76

---

isomer,energy
CCSC1=CSCSS1,0.00
CCSC(=S)CSC=S,0.34
S=CSCC1(S)CCS1,0.67
C=C(SCC)SSC=S,0.69